Computed reactions and their energies (gas phase, no zero-point energy; relative to the pair in contact; products in contact; machine-learned potential, ±0.6 kcal/mol)

{
 "reactant": "SCC1CCC1.[Br-]",
 "reactions_kcal_mol": [
  {
   "product": "BrCC1CCC1.[SH-]",
   "reaction_energy": 30,
   "type": "substitution at carbon"
  },
  {
   "product": "[CH2-]CC(CS)CBr",
   "reaction_energy": 72
  }
 ]
}